[1,3] hydrogen shift, calculated (electronic energies, gas phase; closed-shell steps only)

reaction energy in kcal/mol
- CC(=O)CCCCF → C=C(O)CCCCF: +11.4 ± 0.6
- CC1(O)OCC(F)=C=C(S)O1 → CC1(O)OCC(F)=CC(=S)O1: -36.5 ± 0.8
- CP(C)(=O)CCC[N+](=O)[O-] → CP(C)(=O)CC/C=[N+](\[O-])O: +11.6 ± 0.7
- O=NC=C=NO → ON=C=C=NO: +3.0 ± 0.4
- CN=C1CCC(C)CC1 → CNC1=CCC(C)CC1: +1.3 ± 0.6
- C=CCCC(N)S → C=CCCC([NH3+])[S-]: +20.3 ± 0.5
- CCCCCP(C)(C)=O → C=P(C)(O)CCCCC: +36.5 ± 0.6
- CC(=O)CCCCl → C/C(O)=C\CCCl: +12.1 ± 0.5
- CN1N[C@@H](N)C(=C=O)[C@H]1S → CN1N[C@@H](N)[C@H](C#[O+])[C@H]1[S-]: +37.2 ± 2.1
- CN(C)CCCOS(=O)(=O)O → CN(C)CCC[OH+]S(=O)(=O)[O-]: +14.9 ± 0.8